[R]CC(=O)C(O)C#N ([1,3] hydrogen shift): computed barriers for 5 substituents R (gas phase, electronic energies; closed-shell steps only; lowest routes found; machine-learned potential, ±3 kJ/mol)

R = propynyl: CC#CCC(=O)C(O)C#N → CC#C/C=C(/O)C(O)C#N

R,barrier relative to R = H / kJ/mol,reaction energy / kJ/mol
cyano,-31,23
propynyl,-17,32
2-thienyl,-10,39
vinyl,-5,35
H,0,58
(R = H: 307 kJ/mol)